Calculated reactions and barriers (electronic energies, gas phase; products apart; closed-shell steps only; machine-learned potential)

C[S:3]([C:1](=O)[CH2:2]C(=O)C1CCC1)=[O:4]>>C[S:3][OH:4].O=C(C1CCC1)[CH:2]=[C:1]=O
broken C1–S3, C2–H5; formed O4–H5
ΔE = 62 ± 4 kJ/mol   Ea = 108 ± 4 kJ/mol

CS(C(=O)CC(=O)[CH:2]1CCC1)=[O:1]>>C[S+](C(=O)CC([O-])=[C:2]1CCC1)[OH:1]
broken C2–H3; formed O1–H3
ΔE = 168 ± 4 kJ/mol   Ea = 190 ± 4 kJ/mol

CS(=O)C(=[O:1])[CH2:2][C:3](=O)[CH:4]1CCC1>>CS(=O)C([OH:1])=[CH2:2].O=[C:3]=[C:4]1CCC1
broken C2–C3, C4–H5; formed O1–H5
ΔE = 170 ± 4 kJ/mol   Ea = 246 ± 4 kJ/mol

CC([N:3](C)[C:2](=S)[CH3:1])=[C:4]=O>>C/C(=[N:3]\C)[CH:4]=O.S=[C:2]=[CH2:1]
broken C1–H5, C2–N3; formed C4–H5
ΔE = 115 ± 3 kJ/mol   Ea = 336 ± 4 kJ/mol

CO[CH2:4][CH2:3][CH2:2]C=[CH2:1]>>C([CH3:1])=[CH2:2].CO[CH:4]=[CH2:3]
broken C2–C3, C4–H5; formed C1–H5
ΔE = 80 ± 1 kJ/mol   Ea = 241 ± 8 kJ/mol

C=CC[CH2:1][CH2:2][O:3]C>>C=CC[CH:1]=[CH2:2].C[OH:3]
broken C1–H4, C2–O3; formed O3–H4
ΔE = 72 ± 1 kJ/mol   Ea = 303 ± 1 kJ/mol

COCC[CH2:3][CH:2]=[CH2:1]>>COCC[CH:3]1[CH2:1][CH2:2]1
broken C3–H4; formed C1–C3, C2–H4
ΔE = 25 ± 1 kJ/mol   Ea = 326 ± 8 kJ/mol

C=CCC[CH2:1][O:2][CH3:3]>>C=CCC[CH:1]=[O:2].[CH4:3]
broken C1–H4, O2–C3; formed C3–H4
ΔE = -6 ± 1 kJ/mol   Ea = 376 ± 8 kJ/mol